Calculated reactions, lowest barriers found (gas phase, no zero-point energy; products apart; closed-shell steps only; ±0.03 eV)

{"reactant": "CB[C@@H]1C(F)=CCO[C@H]1C", "reactions_ev": [{"product": "BC.CC1=CC(F)=CCO1", "barrier": 0.99, "reaction_energy": 1.28}, {"product": "C=C/C(F)=C\\C(C)OBC", "barrier": 1.64, "reaction_energy": -1.05}, {"product": "CBC(=C\\C)/C(F)=C\\CO", "barrier": 2.4, "reaction_energy": 0.41}, {"product": "C=CC(BC)/C(F)=C\\CO", "barrier": 3.32, "reaction_energy": 0.74}]}


{"reactant": "C=N[SiH2]/C=C(/C)F", "reactions_ev": [{"product": "C=C(F)C1[SiH2]N1C", "barrier": 2.62, "reaction_energy": 1.23}, {"product": "C=[NH+][SiH-]/C=C(/C)F", "barrier": 2.89, "reaction_energy": 1.32, "type": "[1,2] hydrogen shift"}, {"product": "C=C(C)F.C=[N+]=[SiH-]", "barrier": 3.12, "reaction_energy": 1.7}, {"product": "C#N.C/C(F)=C/[SiH3]", "barrier": 3.19, "reaction_energy": 0.94, "type": "loss of hydrogen cyanide"}]}